Loss of acetaldehyde, calculated reaction energy (electronic energies, gas phase; products apart; closed-shell steps only; machine-learned potential)

(reaction energy; kJ/mol)
CC(O)OC#CC(C)(C)C → CC(C)(C)C=C=O.CC=O: -67 ± 2
CC(O)OC(N)N → CC=O.NC(N)O: +56 ± 2
CCOC(C)/C=C(\C)[SiH3] → C/C=C/C(C)[SiH3].CC=O: +27 ± 3
C=COC(C)(N)CP → C/C(N)=C\P.CC=O: +15 ± 2
CC[C@@](Cl)(SC)[C@@H](C)O → CC=O.CCC(Cl)SC: +65 ± 3
C=CO/C(=C/F)CN → CC=O.NCC#CF: +139 ± 2
C=COC(C)(N)CP → CC(=N)CP.CC=O: +13 ± 2
C/C=C(\C)OC(=O)OCC → C/C=C(\C)O[C]O.CC=O: +279 ± 2
C/C(=C\O)CC(C)O → C=C(C)CO.CC=O: +81 ± 1
CCN(C=O)CC(F)(F)F → C=NCC(F)(F)F.CC=O: +149 ± 3
C=CSNC(C)O → C=CSN.CC=O: +51 ± 2
O=CCN(C=O)Cc1ccc(C(F)(F)F)cc1 → CC=O.O=C=NCc1ccc(C(F)(F)F)cc1: +38 ± 5